Easiest reactions found, calculated (electronic energies, gas phase; relative to separate molecules; machine-learned potential)

Reactions of C=C=NC#COC1C=N1

| product | barrier (kJ/mol) | reaction energy (kJ/mol) |
|---|---|---|
| C=C=NC(=C=O)C1C=N1 | 82 ± 3 | -170 ± 3 |
| C=C=NC(=C=O)N1C=C1 | 107 ± 3 | +3 ± 3 |

Reactions of C/N=N/C#CCl.CC[SiH](C)F

| product | barrier (kJ/mol) | reaction energy (kJ/mol) |
|---|---|---|
| CC[Si](C)(F)N(C)N=C=CCl | 112 ± 3 | -262 ± 3 |
| C[NH+](CC[SiH](C)F)N=C=[C-]Cl | 174 ± 9 | +17 ± 3 |

Reactions of C=NC(N)OC.NC(=S)C=O

| product | barrier (kJ/mol) | reaction energy (kJ/mol) |
|---|---|---|
| CO/C(N)=N/CSC(N)C=O | 126 ± 4 | -98 ± 3 |